Easiest reactions found, calculated (gas phase, no zero-point energy; reactants and products apart; closed-shell steps only)

# C[N+](C)=P(S)=C(N)[O-]

| product | barrier (kcal/mol) | reaction energy (kcal/mol) |
|---|---|---|
| C[NH+](C)P(=S)=C(N)[O-] | 23.4 ± 0.6 | -2.6 ± 0.6 |
| CN(C)P(=S)=C([NH3+])[O-] | 31.1 ± 0.6 | 28.9 ± 0.6 |
| CN(C)P(S)C(=N)O | 46.4 ± 0.6 | 11.6 ± 0.6 |

# OC1=C(CF)CCS1

| product | barrier (kcal/mol) | reaction energy (kcal/mol) |
|---|---|---|
| C=C1CCSC1(O)F | 50.7 ± 0.6 | -2.6 ± 0.6 |
| O=C=C(CF)CCS | 58.2 ± 0.6 | 12.8 ± 0.6 |
| O=C1SCCC1CF | 58.4 ± 0.6 | -18.8 ± 0.6 |
| C=CC(CF)C(O)=S | 67.4 ± 0.7 | 7.4 ± 0.6 |
| C/C=C(/CF)C(O)=S | 70.6 ± 0.6 | 3.5 ± 0.6 |

# NC(=S)/C=C/Cl.S/C(Cl)=C1\CO1

| product | barrier (kcal/mol) | reaction energy (kcal/mol) |
|---|---|---|
| N[C@@](S)(/C=C/Cl)[C@@]1(C(=S)Cl)CO1 | 12.1 ± 0.9 | -19.2 ± 0.8 |
| NC(=S)[C@@H](CCl)[C@]1(C(=S)Cl)CO1 | 14.1 ± 0.8 | -42.8 ± 0.8 |

# CC1=C(C)[C@@H](O)C(=O)[C@H]1C

| product | barrier (kcal/mol) | reaction energy (kcal/mol) |
|---|---|---|
| CC1=C(C)[C@H](C)[C@H](O)C1=O | 45.1 ± 0.4 | -5.7 ± 0.4 |
| C[C@H]1[C@]2(C)[C@@H](O)C(=O)[C@]12C | 71.1 ± 2.0 | 27.7 ± 0.4 |
| C[C@@H]1C(=O)[C@@H]2O[C@]2(C)[C@H]1C | 74.3 ± 0.5 | 13.0 ± 0.4 |
| C/C=C(/C)C(C)C(=O)C=O | 78.7 ± 2.1 | 16.7 ± 0.4 |
| C=C1C(C)=CC(=O)C1C.O | 81.7 ± 0.4 | 5.7 ± 0.4 |
| C/C=C(\C)C(C)C(=O)C=O | 89.7 ± 0.4 | 16.7 ± 0.4 |

# C/C(F)=C\C1BCCC1

| product | barrier (kcal/mol) | reaction energy (kcal/mol) |
|---|---|---|
| C[C@@H](F)[C@@H]1B2CCC[C@H]21 | 37.6 ± 0.6 | 22.3 ± 0.6 |
| BC(/C=C(\C)F)CC=C | 41.3 ± 0.6 | 27.1 ± 0.6 |
| BCC/C=C\C=C(/C)F | 42.0 ± 0.6 | 22.8 ± 0.6 |
| BCCC/C=C/C(=C)F | 53.1 ± 0.6 | 22.2 ± 0.6 |
| C=CCB/C=C\C(C)F | 68.6 ± 0.7 | 15.0 ± 0.6 |
| CC#CC1BCCC1.F | 72.4 ± 0.6 | 23.1 ± 0.6 |
| C=C=CC1BCCC1.F | 73.4 ± 0.6 | 27.6 ± 0.6 |

# C=C(N)C(=C)OSC

| product | barrier (kcal/mol) | reaction energy (kcal/mol) |
|---|---|---|
| C=C(N)C(C)=O.C=S | 31.4 ± 0.6 | -5.0 ± 0.6 |
| C=C([O-])C(C)=[NH2+].C=S | 47.9 ± 0.6 | 19.3 ± 0.6 |
| C=C(N)C(=C)O.C=S | 60.9 ± 0.6 | 9.0 ± 0.6 |
| C=C(OSC)C(C)=N | 62.6 ± 0.6 | -4.5 ± 0.6 |

# COCCOC(C)=O

| product | barrier (kcal/mol) | reaction energy (kcal/mol) |
|---|---|---|
| C=COC.CC(=O)O | 55.1 ± 0.3 | 10.0 ± 0.3 |
| C=C(O)OCCOC | 73.9 ± 0.3 | 27.6 ± 0.3 |
| C=COC(C)=O.CO | 74.7 ± 0.3 | 16.0 ± 0.3 |
| C=C=O.COCCO | 76.2 ± 0.3 | 38.6 ± 0.3 |
| C=O.CCOC(C)=O | 89.4 ± 2.0 | 7.3 ± 0.3 |
| CC(=O)COCCO | 94.4 ± 0.3 | 10.8 ± 0.3 |
| COCCOC.[C-]#[O+] | 109.9 ± 0.4 | 29.8 ± 0.3 |

# CC(/N=C/CN)SN

| product | barrier (kcal/mol) | reaction energy (kcal/mol) |
|---|---|---|
| C/C=N/C(CN)SN | 37.8 ± 0.7 | -0.8 ± 0.6 |
| C[C@@H](N[C@H]1CN1)SN | 56.1 ± 0.6 | 13.3 ± 0.6 |
| CC(N/C=C/N)SN | 67.1 ± 0.6 | 4.9 ± 0.6 |
| C=C/N=C(/C)SN.N | 76.2 ± 0.6 | 12.2 ± 0.6 |

# COC(C)(Cl)C(C)=C=O

| product | barrier (kcal/mol) | reaction energy (kcal/mol) |
|---|---|---|
| C=C(OC)C(C)=C=O.Cl | 24.4 ± 0.6 | 15.5 ± 0.6 |
| C/C(Cl)=C(\C)C=O.C=O | 54.0 ± 0.7 | 11.4 ± 0.7 |
| C/C(Cl)=C(/C)C=O.C=O | 55.3 ± 0.7 | 10.8 ± 0.7 |
| C[C@@H]1C(=O)CO[C@@]1(C)Cl | 62.7 ± 0.6 | -24.8 ± 0.6 |
| C=C(Cl)C(C)=C=O.CO | 70.7 ± 0.7 | 19.7 ± 0.7 |
| CC1=C(O)COC1(C)Cl | 71.9 ± 0.6 | -17.2 ± 0.6 |
| CO/C(Cl)=C(\C)C(C)=O | 74.6 ± 0.6 | -1.2 ± 0.6 |

# CC(=O)OCCC#N

| product | barrier (kcal/mol) | reaction energy (kcal/mol) |
|---|---|---|
| C=CC#N.CC(=O)O | 47.6 ± 0.6 | 15.2 ± 0.6 |
| C=C(O)OCCC#N | 75.0 ± 0.6 | 26.8 ± 0.6 |
| C=C=O.N#CCCO | 76.9 ± 0.6 | 39.7 ± 0.6 |
| CC(=O)OCC1C=N1 | 89.5 ± 2.1 | 43.4 ± 0.6 |
| CC(=O)OCC=C=N | 92.3 ± 0.6 | 25.7 ± 0.6 |
| C[C]O.N#CCC=O | 104.8 ± 0.6 | 84.2 ± 0.6 |
| CC(=O)OC1CC1=N | 118.9 ± 0.6 | 42.6 ± 0.6 |

# C=C(C)[C@@]1(O)C[Si@@]1(C)NS

| product | barrier (kcal/mol) | reaction energy (kcal/mol) |
|---|---|---|
| C=C(C)C(=O)[Si](C)(C)NS | 42.1 ± 2.1 | -32.6 ± 0.7 |

# CPC(C)Cl

| product | barrier (kcal/mol) | reaction energy (kcal/mol) |
|---|---|---|
| CC=[PH](C)Cl | 46.9 ± 0.3 | 10.7 ± 0.3 |
| C/C=P\C.Cl | 51.2 ± 0.4 | 18.0 ± 0.3 |
| C=CPC.Cl | 55.7 ± 0.3 | 20.2 ± 0.3 |
| CC(C)PCl | 58.4 ± 0.4 | -14.4 ± 0.3 |